Calculated barriers (electronic energies, gas phase; closed-shell steps only; machine-learned potential)

{
 "reactant": "COC(=C=S)C#N",
 "reactions_kcal_mol": [
  {
   "product": "C=[O+]/C(C#N)=C/[S-]",
   "barrier": 38.6,
   "error": 0.5,
   "type": "[1,4] hydrogen shift"
  },
  {
   "product": "C=O.N#CC#CS",
   "barrier": 51.8,
   "error": 0.5,
   "type": "loss of formaldehyde"
  },
  {
   "product": "C=O.N=C=C=C=S",
   "barrier": 64.2,
   "error": 0.5,
   "type": "loss of formaldehyde"
  }
 ]
}
{
 "reactant": "C[C@@H]1N=CC[C@H]1O",
 "reactions_kcal_mol": [
  {
   "product": "CC1=CCC=N1.O",
   "barrier": 71.0,
   "error": 0.5,
   "type": "loss of water"
  },
  {
   "product": "C=CNC(C)C=O",
   "barrier": 72.9,
   "error": 0.5
  },
  {
   "product": "C[C@@H]1N[C@@H]2C[C@H]1O2",
   "barrier": 82.1,
   "error": 0.5
  },
  {
   "product": "C.OC1C=CN=C1",
   "barrier": 83.9,
   "error": 0.5,
   "type": "loss of methane"
  },
  {
   "product": "CC/N=C\\CC=O",
   "barrier": 86.6,
   "error": 0.5
  },
  {
   "product": "C/C=N\\C(C)C=O",
   "barrier": 87.7,
   "error": 0.5
  }
 ]
}
{
 "reactant": "CC[C@@H]1C[C@]1(C)F",
 "reactions_kcal_mol": [
  {
   "product": "C=C(C)C(F)CC",
   "barrier": 63.7,
   "error": 2.1
  },
  {
   "product": "CC/C=C(/C)CF",
   "barrier": 66.8,
   "error": 2.1
  },
  {
   "product": "C=C1CC1CC.F",
   "barrier": 68.0,
   "error": 0.5,
   "type": "loss of hydrogen fluoride"
  },
  {
   "product": "C/C=C/C(C)(C)F",
   "barrier": 71.1,
   "error": 0.5
  },
  {
   "product": "C=C(CC)C(C)F",
   "barrier": 71.5,
   "error": 0.6
  },
  {
   "product": "C/C=C\\C(C)(C)F",
   "barrier": 74.4,
   "error": 0.5
  },
  {
   "product": "CCC1C=C1C.F",
   "barrier": 75.2,
   "error": 0.5,
   "type": "loss of hydrogen fluoride"
  }
 ]
}
{
 "reactant": "C=C(NCC)SCC",
 "reactions_kcal_mol": [
  {
   "product": "C=C.CCNC(C)=S",
   "barrier": 42.0,
   "error": 0.6,
   "type": "loss of ethylene"
  },
  {
   "product": "C=C.CCSC(C)=N",
   "barrier": 54.3,
   "error": 0.6,
   "type": "loss of ethylene"
  },
  {
   "product": "CC/N=C(/C)SCC",
   "barrier": 61.7,
   "error": 0.6,
   "type": "[1,3] hydrogen shift"
  },
  {
   "product": "C=C=NCC.CCS",
   "barrier": 65.1,
   "error": 0.6
  },
  {
   "product": "CCCC(=S)NCC",
   "barrier": 68.6,
   "error": 2.1,
   "type": "[1,3] shift of a group"
  },
  {
   "product": "C=C.C=C(N)SCC",
   "barrier": 80.7,
   "error": 0.6,
   "type": "loss of ethylene"
  }
 ]
}
{
 "reactant": "C[C@@H]1C[C@@](C)(/C=N\\N)C1=S",
 "reactions_kcal_mol": [
  {
   "product": "C/C(=C/N=N)CC(C)C=S",
   "barrier": 49.2,
   "error": 0.7
  },
  {
   "product": "C/C(=C\\N=N)CC(C)C=S",
   "barrier": 53.3,
   "error": 0.7
  },
  {
   "product": "C[C@@H]1C[C@@](C)([C]NN)C1=S",
   "barrier": 82.3,
   "error": 0.7,
   "type": "[1,2] hydrogen shift"
  }
 ]
}
{
 "reactant": "C/C=N/C(C)(Cl)OC",
 "reactions_kcal_mol": [
  {
   "product": "C=C/N=C(\\C)OC.Cl",
   "barrier": 35.4,
   "error": 0.6,
   "type": "loss of hydrogen chloride"
  },
  {
   "product": "C=O.CC/N=C(/C)Cl",
   "barrier": 48.0,
   "error": 0.6,
   "type": "loss of formaldehyde"
  },
  {
   "product": "COC(C)/N=C(/C)Cl",
   "barrier": 61.2,
   "error": 0.6,
   "type": "[1,3] shift of a group"
  },
  {
   "product": "C=CNC(C)(Cl)OC",
   "barrier": 69.6,
   "error": 0.6,
   "type": "[1,3] hydrogen shift"
  },
  {
   "product": "C=C(Cl)/N=C/C.CO",
   "barrier": 77.2,
   "error": 0.6,
   "type": "loss of methanol"
  }
 ]
}
{
 "reactant": "CC=C=C(OC=O)C(N)=O",
 "reactions_kcal_mol": [
  {
   "product": "CC=C=C(OC=O)C(=N)O",
   "barrier": 47.9,
   "error": 0.7,
   "type": "[1,3] hydrogen shift"
  },
  {
   "product": "C/C=C/C(=O)C(=N)OC=O",
   "barrier": 54.7,
   "error": 0.7
  },
  {
   "product": "C/C=C\\C(=O)C(=N)OC=O",
   "barrier": 54.8,
   "error": 0.7
  },
  {
   "product": "CC=C=C1OC(O)OC1=N",
   "barrier": 62.9,
   "error": 0.7
  },
  {
   "product": "N/C(O)=C(\\OC=O)C1=CC1",
   "barrier": 67.9,
   "error": 0.7
  },
  {
   "product": "CC=C=COC=O.N=C=O",
   "barrier": 73.0,
   "error": 0.7,
   "type": "loss of isocyanic acid"
  }
 ]
}
{
 "reactant": "COC1(C)CNC(C)(C)CO1",
 "reactions_kcal_mol": [
  {
   "product": "CC1=CNC(C)(C)CO1.CO",
   "barrier": 68.3,
   "error": 0.8,
   "type": "loss of methanol"
  },
  {
   "product": "COC1(C)C[NH2+]C(C)(C)[CH-]O1",
   "barrier": 80.9,
   "error": 0.8,
   "type": "hydrogen shift"
  }
 ]
}